Calculated reactions, lowest barriers found (gas phase, no zero-point energy; relative to the pair in contact; ±0.6 kcal/mol)

reaction, barrier, reaction energy (kcal/mol)
C=[NH2+].N#C/C=C\c1ccco1 >> NC[N+]#C/C=C\c1ccco1  4.6  -2.1
C=[NH2+].N#C/C=C\c1ccco1 >> C=[NH+]C1CC=C(/C=C\C#N)O1  35.4  +3.2
C=[NH2+].CS/C=C\C#N >> C/[S+]=C/C=C=NCN  2.9  +1.5
C=[NH2+].CS/C=C\C#N >> C/[S+]=C/C(C#N)CN  18.1  +16.2
C=[NH2+].N#C/C=C\B(O)O >> NC[N+]#C/C=C\B(O)O  2.8  +1.7
C=[NH2+].N#C/C=C\B(O)O >> N#CC(C=[NH2+])CB(O)O  43.9  -13.2
C=[NH2+].N#C/C=C\B(O)O >> C[NH2+]N=C=C=CB(O)O  59.9  +49.0
C=[NH2+].N#C/C=C\B(O)O >> C=[NH+]C(CC#N)B(O)O  63.2  -10.0
C=[NH2+].Cc1ccc(/C=C/C#N)cc1 >> Cc1ccc(/C=C/C#[N+]CN)cc1  2.2  +0.4